Isomers, calculated energies in kcal/mol (gas phase, electronic energies; best shapes found; ±0.7 kcal/mol)

C=C1[C@H]2N1CO[C@@]2(O)C#N  0
N#C[C@]1(O)OCN=C2C[C@@H]21  7
C=C1C(C(=O)C#N)N1CO  10
C=C1C(C(O)=C=N)N1C=O  22
OC1=C=NCC2=CN2CO1  73

---

C=NC(C)CNC=O  0
C=C1CNCOCN1  15
CC1=NCOCNC1  16
C=N/C(C)=C\NCO  20
C=NC/C(C)=N\CO  24
C=NCOC/N=C/C  31

---

O/C=c1/nc2c(s1)=CN=C2  0
O=CC1=NC/1=C\NC=C=S  80
OC=C=NC#CNC=C=S  93

---

C[C@H]1C=NN(CNO)[C@H]1CCl  0
C[C@@H]1[C@H](CCl)N2CN(O)[C@@H]1N2  1
C[C@@H]1[C@H](CCl)N(C)N[C@H]1N=O  18
C[C@H]1CNN(CN=O)[C@H]1CCl  20